Calculated barriers for different R in [R]N1C(=O)CC(=O)NC1=O ([1,3] hydrogen shift) (gas phase, no zero-point energy; closed-shell steps only; lowest routes found; from a machine-learned potential, ±0.8 kcal/mol)

R = methylsulfinyl: CS(=O)N1C(=O)CC(=O)NC1=O → CS(=O)N1C(=O)CC(O)=NC1=O

barrier, kcal/mol
CC(=O)NN1C(=O)CC(=O)NC1=O → CC(=O)NN1C(=O)CC(O)=NC1=O: 47.2
O=CN1C(=O)CC(=O)NC1=O → O=CN1C(=O)CC(O)=NC1=O: 48.5
O=C1CC(=O)N(CO)C(=O)N1 → O=C1CC(O)=NC(=O)N1CO: 47.3
NN1C(=O)CC(=O)NC1=O → NN1C(=O)CC(O)=NC1=O: 47.1
CS(=O)N1C(=O)CC(=O)NC1=O → CS(=O)N1C(=O)CC(O)=NC1=O: 47.7
O=C1CC(=O)N(c2ccncc2)C(=O)N1 → O=C1CC(O)=NC(=O)N1c1ccncc1: 47.3
O=C1CC(=O)N(Cl)C(=O)N1 → O=C1CC(O)=NC(=O)N1Cl: 46.8
CC#CN1C(=O)CC(=O)NC1=O → CC#CN1C(=O)CC(O)=NC1=O: 47.1
COCN1C(=O)CC(=O)NC1=O → COCN1C(=O)CC(O)=NC1=O: 47.4
O=C1CC(=O)N(OC(F)(F)F)C(=O)N1 → O=C1CC(O)=NC(=O)N1OC(F)(F)F: 46.9
O=C1CC(=O)N(F)C(=O)N1 → O=C1CC(O)=NC(=O)N1F: 46.7
O=C1CC(=O)N(C(F)(F)F)C(=O)N1 → O=C1CC(O)=NC(=O)N1C(F)(F)F: 47.5
CS(=O)(=O)N1C(=O)CC(=O)NC1=O → CS(=O)(=O)N1C(=O)CC(O)=NC1=O: 47.4
O=C1CC(=O)N(CCl)C(=O)N1 → O=C1CC(O)=NC(=O)N1CCl: 47.2
O=C1CC(=O)N(C2CC2)C(=O)N1 → O=C1CC(O)=NC(=O)N1C1CC1: 47.7
CC(=O)ON1C(=O)CC(=O)NC1=O → CC(=O)ON1C(=O)CC(O)=NC1=O: 47.0
CON1C(=O)CC(=O)NC1=O → CON1C(=O)CC(O)=NC1=O: 47.0
O=C1CC(=O)N(Br)C(=O)N1 → O=C1CC(O)=NC(=O)N1Br: 47.0
O=C1CC(=O)N([SiH3])C(=O)N1 → O=C1CC(O)=NC(=O)N1[SiH3]: 47.6
O=C1CC(=O)N(C(F)F)C(=O)N1 → O=C1CC(O)=NC(=O)N1C(F)F: 47.1
O=C1CC(=O)N(O)C(=O)N1 → O=C1CC(O)=NC(=O)N1O: 47.1
O=C1CC(=O)N(C(=O)O)C(=O)N1 → O=C(O)N1C(=O)CC(O)=NC1=O: 48.0
O=C1CC(=O)N(B(O)O)C(=O)N1 → O=C1CC(O)=NC(=O)N1B(O)O: 47.8
O=C1CC(=O)N(c2ccc(F)cc2)C(=O)N1 → O=C1CC(O)=NC(=O)N1c1ccc(F)cc1: 47.4
CP(C)N1C(=O)CC(=O)NC1=O → CP(C)N1C(=O)CC(O)=NC1=O: 47.6
CCN1C(=O)CC(=O)NC1=O → CCN1C(=O)CC(O)=NC1=O: 47.5
O=C1CC(=O)N(c2ccc(Cl)cc2)C(=O)N1 → O=C1CC(O)=NC(=O)N1c1ccc(Cl)cc1: 47.4
N#CN1C(=O)CC(=O)NC1=O → N#CN1C(=O)CC(O)=NC1=O: 46.5
COC(=O)N1C(=O)CC(=O)NC1=O → COC(=O)N1C(=O)CC(O)=NC1=O: 47.1
CC(=O)CN1C(=O)CC(=O)NC1=O → CC(=O)CN1C(=O)CC(O)=NC1=O: 47.4
CC(C)(C)N1C(=O)CC(=O)NC1=O → CC(C)(C)N1C(=O)CC(O)=NC1=O: 48.4
O=C1CC(=O)N(CF)C(=O)N1 → O=C1CC(O)=NC(=O)N1CF: 47.3
NC(=O)N1C(=O)CC(=O)NC1=O → NC(=O)N1C(=O)CC(O)=NC1=O: 48.3
N#CCN1C(=O)CC(=O)NC1=O → N#CCN1C(=O)CC(O)=NC1=O: 47.1
O=C1CC(=O)N(S)C(=O)N1 → O=C1CC(O)=NC(=O)N1S: 47.1
O=C1CC(=O)N(c2cccs2)C(=O)N1 → O=C1CC(O)=NC(=O)N1c1cccs1: 47.3
O=C1CC(=O)N(C2CO2)C(=O)N1 → O=C1CC(O)=NC(=O)N1C1CO1: 47.4
C=C(C)N1C(=O)CC(=O)NC1=O → C=C(C)N1C(=O)CC(O)=NC1=O: 47.5
C=CCN1C(=O)CC(=O)NC1=O → C=CCN1C(=O)CC(O)=NC1=O: 47.5
O=C1CC(=O)N(Oc2ccccc2)C(=O)N1 → O=C1CC(O)=NC(=O)N1Oc1ccccc1: 47.0
C#CN1C(=O)CC(=O)NC1=O → C#CN1C(=O)CC(O)=NC1=O: 47.0
O=C1CC(=O)N(c2ccco2)C(=O)N1 → O=C1CC(O)=NC(=O)N1c1ccco1: 47.2
CC(=O)N1C(=O)CC(=O)NC1=O → CC(=O)N1C(=O)CC(O)=NC1=O: 47.1
CN(C)N1C(=O)CC(=O)NC1=O → CN(C)N1C(=O)CC(O)=NC1=O: 47.3
CC(C)N1C(=O)CC(=O)NC1=O → CC(C)N1C(=O)CC(O)=NC1=O: 47.8
C=CN1C(=O)CC(=O)NC1=O → C=CN1C(=O)CC(O)=NC1=O: 47.7
CN1C(=O)CC(=O)NC1=O → CN1C(=O)CC(O)=NC1=O: 47.6
O=C1CC(=O)N(C2CCC2)C(=O)N1 → O=C1CC(O)=NC(=O)N1C1CCC1: 47.8
C[Si](C)(C)N1C(=O)CC(=O)NC1=O → C[Si](C)(C)N1C(=O)CC(O)=NC1=O: 48.0
CSN1C(=O)CC(=O)NC1=O → CSN1C(=O)CC(O)=NC1=O: 47.5